Computed activation energies (gas phase, electronic energies; closed-shell steps only)

Start: CCCC1=C(C)CCOC1
* C=C/C(C)=C(\CO)CCC, barrier 315 ± 2 kJ/mol
* C=C1CCOCC1=C.CC, barrier 334 ± 9 kJ/mol  (loss of ethane)